Calculated reaction energies (electronic energies, gas phase; products apart; closed-shell steps only; ±3 kJ/mol)

From C=C(CN)C1=C(O)C1(C)O

| product | reaction energy (kJ/mol) |
|---|---|
| C=C(CN)C1=C(C)C1=O.O | -4 |
| C=C(CN)C(=C=O)C(C)O | -124 |
| C.C=C(CN)C1=C(O)C1=O | 28 |

* * *

From C=C1CN=C(C(C)C)C1

| product | reaction energy (kJ/mol) |
|---|---|
| CC(C)C1=NC[C@H]2C[C@@H]12 | 24 |